[R]C=N with ammonium (hydrogen transfer between molecules): computed barriers for 5 substituents R (gas phase, no zero-point energy; relative to the pair in contact; lowest routes found; ±0.5 kcal/mol)

R = chloromethyl: N=CCCl.[NH4+] → N.[NH2+]=CCCl

barrier, kcal/mol
N=CO.[NH4+] → N.[NH2+]=CO: 1
C=N.[NH4+] → C=[NH2+].N: 1
N=CCCl.[NH4+] → N.[NH2+]=CCCl: 3
CC(=O)NC=N.[NH4+] → CC(=O)/[NH+]=C\N.N: 3
N=CCl.[NH4+] → N.[NH2+]=CCl: 2